Calculated reaction energies (gas phase, no zero-point energy; reactants and products apart; closed-shell steps only; from a machine-learned potential, ±0.8 kcal/mol)

Reactant: C=COC(C)Br.CCCP(C)O
Product: CCCP(C)OCCOC(C)Br
Reaction energy: -12 kcal/mol

* * *

Reactant: C=CC(CC(=O)O)OC#N
Product: O=C=NC/C=C/CC(=O)O
Reaction energy: -24 kcal/mol

Reactant: C=CC(CC(=O)O)OC#N
Product: C[C@H]1OC(=O)C[C@H]1OC#N
Reaction energy: -9 kcal/mol

Reactant: C=CC(CC(=O)O)OC#N
Product: C=C=CCC(=O)O.N#CO
Reaction energy: 28 kcal/mol

Reactant: C=CC(CC(=O)O)OC#N
Product: N#COC1=CCC(O)(O)C1
Reaction energy: 8 kcal/mol

Reactant: C=CC(CC(=O)O)OC#N
Product: C[C@H]1OC(O)=C[C@H]1OC#N
Reaction energy: 10 kcal/mol

* * *

Reactant: N=CC1CC=C(OCF)CO1
Product: C=CC(=C)OCF.N=CC=O
Reaction energy: 27 kcal/mol

Reactant: N=CC1CC=C(OCF)CO1
Product: C=CC1(OCF)COC=CN1
Reaction energy: 6 kcal/mol

Reactant: N=CC1CC=C(OCF)CO1
Product: N[C@@H]1[C@H]2C[C@@H]1C(OCF)=CO2
Reaction energy: 12 kcal/mol

Reactant: N=CC1CC=C(OCF)CO1
Product: N=C/C=C/C=C(\CO)OCF
Reaction energy: 8 kcal/mol

Reactant: N=CC1CC=C(OCF)CO1
Product: FCO[C@H]1CO[C@@H]2C=N[C@H]1C2
Reaction energy: -6 kcal/mol

* * *

Reactant: N=CC1(O)CC1.O=NC#CF
Product: [O-]N=C=C(F)/[NH+]=C/C1(O)CC1
Reaction energy: -38 kcal/mol

Reactant: N=CC1(O)CC1.O=NC#CF
Product: N=CC1(OC(F)C#[N+][O-])CC1
Reaction energy: -63 kcal/mol

Reactant: N=CC1(O)CC1.O=NC#CF
Product: N=CC(=O)CCC(F)=C=NO
Reaction energy: -78 kcal/mol

Reactant: N=CC1(O)CC1.O=NC#CF
Product: N=CC(=O)CCC(F)=C=[NH+][O-]
Reaction energy: -60 kcal/mol